Easiest reactions found, calculated (electronic energies, gas phase; products apart; closed-shell steps only; ±0.8 kcal/mol)

Reactions of O=CC(CF)Cc1cccs1

| product | reaction energy (kcal/mol) | barrier (kcal/mol) |
|---|---|---|
| C=C1CC=CS1.O=C/C=C/F | +41.1 | 67.7 |
| FCC1=COC2(CC=CS2)C1 | +15.1 | 67.8 |